Computed reactant, transition state and product (electronic energies, gas phase; machine-learned potential, ±2 kcal/mol)

CC/N=C1\N=C=CC1Cl → N#C/C=C/Cl.[C-]#[N+]CC (retro-[4+1] cycloaddition)

Start (Å)
C -2.574 0.366 0.843
C -1.382 1.014 0.165
N -0.151 0.397 0.641
C 0.622 -0.139 -0.173
N 0.436 -0.439 -1.602
C 1.632 -0.535 -2.028
C 2.687 -0.649 -1.180
C 1.987 -0.848 0.149
Cl 2.893 -0.162 1.494
H -2.478 0.429 1.925
H -2.649 -0.684 0.565
H -3.494 0.867 0.543
H -1.330 2.070 0.432
H -1.460 0.937 -0.922
H 3.724 -0.401 -1.313
H 1.759 -1.882 0.403

Saddle point (Å), 9.5 kcal/mol above the start
C -2.521 0.509 0.879
C -1.353 1.168 0.172
N -0.116 0.505 0.533
C 0.610 -0.265 -0.009
N 0.365 -0.804 -1.970
C 1.570 -0.749 -1.980
C 2.663 -0.777 -1.176
C 1.988 -1.007 0.146
Cl 2.882 -0.374 1.543
H -2.395 0.548 1.959
H -2.613 -0.531 0.574
H -3.440 1.029 0.616
H -1.257 2.210 0.464
H -1.451 1.101 -0.912
H 3.550 -0.180 -1.273
H 1.737 -2.040 0.379

Product (Å), -47.6 kcal/mol from the start
C -3.146 0.110 0.454
C -1.815 0.753 0.113
N -0.773 0.258 0.956
C 0.098 -0.171 1.605
N 0.688 0.103 -2.017
C 1.730 -0.099 -1.550
C 3.033 -0.339 -1.021
C 3.202 -0.626 0.273
Cl 4.759 -0.915 0.921
H -3.430 0.329 1.482
H -3.093 -0.969 0.332
H -3.916 0.498 -0.209
H -1.855 1.832 0.241
H -1.516 0.544 -0.912
H 3.867 -0.278 -1.705
H 2.388 -0.688 0.981

Changing bonds at start, saddle and product (Å; atoms numbered as listed): C4–N5 1.47, 2.05, 3.68; C4–C8 1.57, 1.57, 3.41